Addition: 6 computed examples (electronic energies, gas phase; relative to separate molecules; ±0.8 kcal/mol)

barrier, reaction energy in kcal/mol
CC(=O)SO.CC1=NC1(C)C → CC(=O)SOC1(C)NC1(C)C: 26.8, -19.9
C#CCNOC.O/N=C\S → C=C(CNOC)C(S)N=O: 38.1, -20.1
CC(=C=O)SS.OCOCS → CC(SS)C(=O)OCOCS: 39.5, -36.9
C1=C[C@@H]2N[C@@H]2C1.OC/N=C/S → OC/N=C/S[C@@H]1CC[C@H]2N[C@H]21: 46.1, -25.1
C=C(S)C(O)P.OB1NC1F → C[C@@](S)([C@H](O)P)N1B(O)[C@H]1F: 47.6, -23.0
C/C=N/C(=O)F.COC(O)N=N → C[C@@H](CO[C@@H](O)N=N)/N=C(\O)F: 53.7, -12.3